Isomers, calculated energies in eV (gas phase, electronic energies; best shapes found)

| isomer | energy |
|---|---|
| C[C@H]1CCO[C@H]1C=O | 0.00 |
| CC(/C=C\O)CC=O | 0.04 ± 0.01 |
| C=C[C@H](C)[C@@H](O)C=O | 0.27 ± 0.01 |
| CC1CCO/C1=C/O | 0.29 ± 0.01 |
| CC(C=C=O)CCO | 0.38 ± 0.01 |
| C/C=C/CO/C=C\O | 1.02 ± 0.01 |
| C=CCCO/C=C/O | 1.26 ± 0.01 |

---

| isomer | energy |
|---|---|
| CN(S)N1CNCC1SN | 0.00 |
| C=NCN(CSN)N(C)S | 0.83 ± 0.03 |
| C=NC[NH+](CSN)N(C)[S-] | 1.55 ± 0.03 |